Computed reactant, transition state and product (electronic energies, gas phase; ±6 kJ/mol)

CC(C)CC(Br)=C=N → C[C@@H]1C[C@@](Br)(C=N)C1

Start (Å)
C 1.119 -0.902 0.658
C 0.521 0.416 0.180
C 1.628 1.412 -0.142
C -0.364 0.213 -1.051
C -1.655 -0.492 -0.762
Br -2.718 -0.996 -2.250
C -2.132 -0.783 0.422
N -2.630 -0.934 1.536
H 1.706 -0.754 1.565
H 1.782 -1.313 -0.106
H 0.353 -1.647 0.870
H -0.095 0.836 0.979
H 1.218 2.375 -0.446
H 2.252 1.039 -0.958
H 2.269 1.572 0.723
H 0.187 -0.357 -1.804
H -0.598 1.181 -1.504
H -2.416 -1.826 1.977

Saddle point (Å), 252 kJ/mol above the start
C 0.992 -0.565 0.935
C 0.594 0.658 0.168
C 1.832 1.384 -0.367
C -0.355 0.355 -0.999
C -1.549 -0.463 -0.624
Br -2.895 -0.630 -1.914
C -1.576 -1.284 0.492
N -2.581 -1.823 1.105
H 1.219 -0.473 1.988
H 1.519 -1.349 0.401
H -0.480 -1.374 0.891
H 0.067 1.329 0.850
H 1.542 2.280 -0.918
H 2.393 0.735 -1.040
H 2.491 1.681 0.448
H 0.180 -0.144 -1.818
H -0.698 1.308 -1.409
H -2.270 -2.586 1.703

Product (Å), -20 kJ/mol from the start
C 0.618 -1.001 0.089
C 0.869 0.525 0.071
C 2.139 1.023 -0.580
C -0.454 0.688 -0.715
C -0.869 -0.726 -0.244
Br -1.659 -1.864 -1.588
C -1.703 -0.672 0.998
N -2.768 -1.338 1.175
H 0.819 -1.556 1.003
H 1.107 -1.488 -0.753
H -1.291 0.003 1.755
H 0.771 0.941 1.075
H 2.142 2.111 -0.654
H 2.234 0.617 -1.588
H 3.018 0.722 -0.010
H -0.274 0.689 -1.788
H -1.123 1.507 -0.455
H -3.153 -1.144 2.097

Changing bonds at start, saddle and product (Å; atoms numbered as listed): C1–H11 1.09, 1.68, 2.73; C1–C5 3.14, 2.98, 1.55; C7–H11 2.67, 1.17, 1.10